Calculated reaction path (gas phase, electronic energies; machine-learned potential, ±0.6 kcal/mol)

CC/C(=C(/N)O)C(C)C → CCC(=C=O)C(C)C.N (loss of ammonia)

Start (Å)
C -2.47 -0.51 -0.09
C -1.09 -1.13 0.10
C 0.04 -0.24 -0.36
C 0.35 -0.21 -1.67
N 1.45 0.39 -2.29
O -0.44 -0.87 -2.58
C 0.81 0.56 0.66
C -0.11 1.37 1.57
C 1.73 -0.33 1.49
H -2.65 -0.31 -1.15
H -3.25 -1.18 0.26
H -2.56 0.44 0.44
H -1.05 -2.07 -0.45
H -0.94 -1.37 1.16
H 1.18 1.11 -2.95
H 2.12 0.77 -1.64
H 0.13 -1.13 -3.30
H 1.44 1.28 0.13
H 0.47 1.97 2.27
H -0.75 2.04 0.99
H -0.76 0.71 2.15
H 2.29 0.25 2.22
H 1.14 -1.07 2.04
H 2.43 -0.87 0.86

Saddle point (Å), 38.6 kcal/mol above the start
C -2.49 -0.69 -0.09
C -1.09 -1.22 0.22
C 0.01 -0.34 -0.32
C 0.22 -0.37 -1.64
N 1.25 0.44 -2.39
O -0.30 -1.04 -2.64
C 0.79 0.55 0.62
C -0.12 1.48 1.41
C 1.67 -0.27 1.57
H -2.62 -0.60 -1.16
H -3.26 -1.36 0.30
H -2.64 0.29 0.36
H -0.99 -2.22 -0.22
H -0.97 -1.34 1.30
H 1.08 1.44 -2.40
H 2.21 0.23 -2.16
H 0.67 -0.25 -3.21
H 1.46 1.18 0.02
H 0.47 2.12 2.08
H -0.71 2.12 0.76
H -0.80 0.91 2.04
H 2.24 0.38 2.22
H 1.05 -0.92 2.19
H 2.36 -0.91 1.01

Product (Å), 11.3 kcal/mol from the start
C -2.81 -0.89 0.32
C -1.41 -1.49 0.41
C -0.34 -0.65 -0.27
C -0.14 -0.78 -1.56
N 2.38 1.31 -2.50
O 0.04 -0.91 -2.71
C 0.52 0.35 0.49
C -0.34 1.35 1.27
C 1.48 -0.37 1.44
H -3.13 -0.81 -0.72
H -3.53 -1.52 0.85
H -2.84 0.11 0.76
H -1.42 -2.49 -0.02
H -1.12 -1.61 1.45
H 2.34 2.22 -2.93
H 3.34 1.01 -2.54
H 1.85 0.68 -3.09
H 1.11 0.90 -0.24
H 0.30 2.07 1.78
H -1.00 1.90 0.60
H -0.95 0.85 2.02
H 2.10 0.35 1.97
H 0.94 -0.95 2.18
H 2.13 -1.04 0.89

Changing bonds at start, saddle and product (Å; atoms numbered as listed): C4–N5 1.41, 1.50, 3.40; O6–H17 0.96, 1.37, 2.44; N5–H17 2.25, 1.21, 1.01


NCC(F)NCO → F.NC/C=N/CO (loss of hydrogen fluoride)

Start (Å)
N 2.35 0.30 -0.37
C 1.60 -0.25 0.75
C 0.13 -0.49 0.51
F 0.04 -1.54 -0.46
N -0.57 0.66 0.09
C -1.98 0.48 -0.17
O -2.28 -0.14 -1.39
H 2.19 -0.25 -1.21
H 2.10 1.26 -0.56
H 2.05 -1.20 1.03
H 1.70 0.43 1.60
H -0.36 -0.90 1.40
H -0.11 1.11 -0.69
H -2.46 1.46 -0.21
H -2.40 -0.07 0.68
H -1.81 -0.98 -1.41

Saddle point (Å), 26.8 kcal/mol above the start
N 2.16 0.31 -0.21
C 1.53 -0.11 1.01
C 0.03 -0.06 1.02
F 0.17 -1.15 -1.74
N -0.63 0.49 0.08
C -2.06 0.20 -0.32
O -2.01 -0.34 -1.54
H 1.75 -0.16 -1.01
H 2.18 1.31 -0.34
H 1.77 -1.16 1.19
H 1.91 0.44 1.86
H -0.53 -0.57 1.80
H -0.08 0.83 -0.70
H -2.59 1.15 -0.29
H -2.44 -0.45 0.49
H -0.96 -0.84 -1.71

Product (Å), 3.8 kcal/mol from the start
N 2.35 -0.10 0.21
C 1.44 -0.42 1.29
C -0.03 -0.29 1.01
F 0.35 0.80 -2.43
N -0.48 0.14 -0.10
C -1.92 0.24 -0.29
O -2.29 -0.43 -1.46
H 2.17 -0.67 -0.60
H 2.23 0.86 -0.08
H 1.62 -1.45 1.61
H 1.67 0.20 2.16
H -0.71 -0.58 1.81
H 0.20 0.56 -1.52
H -2.16 1.30 -0.34
H -2.47 -0.23 0.53
H -1.80 -0.04 -2.19

Bond lengths, start to saddle to product (Å; atoms in order): C3–F4 1.44, 2.97, 3.63; N5–H13 1.01, 1.02, 1.63; F4–H13 2.67, 2.25, 0.96